Easiest reactions found, calculated (electronic energies, gas phase; products apart; ±0.6 kcal/mol)

CC(=N)SC(N)(O)CS

| product | barrier (kcal/mol) | reaction energy (kcal/mol) | kind |
|---|---|---|---|
| CC(N)=S.NC(=O)CS | 7.7 | -9.2 |  |

N/C(S)=C(\F)C(=O)CBr

| product | barrier (kcal/mol) | reaction energy (kcal/mol) | kind |
|---|---|---|---|
| NC(=S)/C(F)=C(\O)CBr | 0.7 | -9.8 | [1,5] hydrogen shift |
| N=C([SH2+])/C(F)=C(\[O-])CBr | 61.8 | 49.3 | [1,3] hydrogen shift |
| N/C(S)=C(F)/C(O)=C\Br | 67.1 | 18.9 | [1,3] hydrogen shift |